Calculated reactions (gas phase, no zero-point energy; relative to separate molecules; closed-shell steps only)

C/C(=C\Br)[C:1]#[N:2].O=C/[N:4]=N/[CH3:3] → C/C(=C\Br)[C:1](=[NH:2])[N:4](C=O)N=[CH2:3] (addition): broken C3–H5; formed C1–N4, N2–H5; barrier 28.8 ± 0.8 kcal/mol

C/[N:2]=N/C=O.N#C/C(=C/Br)[CH3:1] → C[NH+:2](/N=C\[O-])[CH2:1]/C(C#N)=C\Br (addition): broken C1–H3; formed C1–N2, H3–N2; barrier 30.7 ± 0.8 kcal/mol

C/C(C#N)=[CH:1]\Br.C/[N:2]=N/C=[O:3] → C/C(C#N)=[C:1](\Br)[N:2](C)/N=C\[OH:3] (addition): broken C1–H4; formed C1–N2, H4–O3; barrier 39.3 ± 0.8 kcal/mol

C/C(=C\Br)[C:1]#[N:2].O=C/[N:4]=N/[CH3:3] → CC(=C\Br)/[CH:1]=[N:2]/[N:4](C=O)N=[CH2:3] (addition): broken C3–H5; formed C1–H5, N2–N4; barrier 48.9 ± 0.8 kcal/mol

* * *

C[C:1]1=C2C1OC(=[C:4]=O)[S:3][CH2:2]2 → C[C@:1]12C(=[CH2:2])[C@H]1OC(=[S:3])[C:4]2=O ([3,3] sigmatropic shift): broken C2–S3; formed C1–C4; barrier 19.8 ± 0.8 kcal/mol

CC1=[C:1]2CSC(=[C:2]=O)[O:3][CH:4]12 → CC1=[CH:4][C:1]12CSC(=[O:3])[C:2]2=O ([3,3] sigmatropic shift): broken O3–C4; formed C1–C2; barrier 33.1 ± 0.7 kcal/mol

* * *

NC(CF)C([NH:3][O:2][CH3:1])=[O:4] → NC(CF)C(=[NH:3])[OH:4].[CH2:1]=[O:2] (loss of formaldehyde): broken C1–H5, O2–N3; formed O4–H5; barrier 51.0 ± 0.6 kcal/mol

CON[C:1](C(CF)[NH2:3])=[O:2] → CON[C@@:1]1([OH:2])[C@@H](CF)[NH:3]1 (rearrangement): broken N3–H4; formed C1–N3, O2–H4; barrier 61.4 ± 0.6 kcal/mol

CONC(=O)[CH:1](N)[CH2:2][F:3] → CONC(=O)[C:1](N)=[CH2:2].[FH:3] (loss of hydrogen fluoride): broken C1–H4, C2–F3; formed F3–H4; barrier 63.7 ± 0.6 kcal/mol

CONC(=[O:1])[CH:2](N)CF → CON/C([OH:1])=[C:2](\N)CF ([1,3] hydrogen shift): broken C2–H3; formed O1–H3; barrier 67.2 ± 0.7 kcal/mol

* * *

CC(C#N)[C:1]#[N:2].CC(O)(F)[SH:3] → C[C@H](C#N)[C:1](=[NH:2])[S:3][C@@](C)(O)F (addition): broken S3–H4; formed C1–S3, N2–H4; barrier 51.2 ± 0.8 kcal/mol

CC(C#N)[C:1]#[N:2].OC(F)(S)[CH3:3] → C[C@@H](C#N)[C:1](=[NH:2])[CH2:3][C@](O)(F)S (addition): broken C3–H4; formed C1–C3, N2–H4; barrier 90.9 ± 0.8 kcal/mol

* * *

C=NC(=O)[S:1][O:2][O:3]C → C=NC(=O)[S:1](=[O:2])[O:3]C ([1,2] shift of a group): broken O2–O3; formed S1–O3; barrier 11.8 ± 2.1 kcal/mol

C[O:5][O:4][S:3]C(=O)[N:2]=[CH2:1] → C[O:5][CH2:1][N:2]1C(=O)[S:3]1=[O:4] (rearrangement): broken O4–O5; formed C1–O5, N2–S3; barrier 22.2 ± 2.1 kcal/mol

COO[S:3][C:2](=O)N=[CH2:1] → COO[S:3][CH2:1]N=[C:2]=O ([1,3] shift of a group): broken C2–S3; formed C1–S3; barrier 28.5 ± 0.6 kcal/mol

* * *

CC[C@H]1CN([SiH3:5])[C@@:3]1([C:2]#[CH:1])[Br:4] → CCC1CN2[C:3]1=[C:2]([Br:4])[CH2:1][SiH2:5]2 (rearrangement): broken C3–Br4, Si5–H6; formed C1–Si5, C1–H6, C2–Br4; barrier 46.9 ± 0.7 kcal/mol

CC[C@H]1C[N:3]([SiH3:4])[C@:2]1(Br)C#[CH:1] → CCC(C[N:3]=[SiH2:4])[C:2](Br)=C=[CH2:1] (rearrangement): broken C2–N3, Si4–H5; formed C1–H5; barrier 49.0 ± 0.7 kcal/mol

C[CH2:4][C@H:3]1CN([SiH3])[C@:2]1(Br)C#[CH:1] → C/[CH:4]=[CH:3]/CN([SiH3])[C:2](Br)=C=[CH2:1] (rearrangement): broken C2–C3, C4–H5; formed C1–H5; barrier 62.5 ± 0.7 kcal/mol

* * *

CC(N)C[CH2:1][CH2:2][F:3] → CC(N)C[CH:1]=[CH2:2].[FH:3] (loss of hydrogen fluoride): broken C1–H4, C2–F3; formed F3–H4; barrier 62.8 ± 0.5 kcal/mol

FCCC[CH:2]([CH3:1])[NH2:3] → FCCC[CH:2]=[CH2:1].[NH3:3] (loss of ammonia): broken C1–H4, C2–N3; formed N3–H4; barrier 72.5 ± 0.5 kcal/mol

C[CH:1]([NH2:2])[CH2:3]CCF → C/[CH:1]=[CH:3]/CCF.[NH3:2] (loss of ammonia): broken C1–N2, C3–H4; formed N2–H4; barrier 72.7 ± 0.5 kcal/mol

FCCC[CH:2]([CH3:1])[NH2:3] → FCCC[CH:2]=[NH:3].[CH4:1] (loss of methane): broken C1–C2, N3–H4; formed C1–H4; barrier 87.1 ± 2.1 kcal/mol

C[CH:1]([NH2:2])[CH2:3]CCF → C[CH:1]=[NH:2].FCC[CH3:3] (fragmentation): broken C1–C3, N2–H4; formed C3–H4; barrier 103.6 ± 0.5 kcal/mol

* * *

C[S+](/C=[CH:1]/O)O[BH-:2](C)C → C[S+]([CH-][CH2:1]O)O[B:2](C)C ([1,5] hydrogen shift): broken B2–H3; formed C1–H3; barrier 15.2 ± 0.7 kcal/mol